Ring closure (ring of 5): 5 computed examples (gas phase, electronic energies; closed-shell steps only; from a machine-learned potential)

reaction energy, barrier in kcal/mol
C=NC(=C=O)C(=C)N → [NH2+]=C1CC[N-]C1=C=O: 18 ± 2, 42 ± 1
C=NC(=C)C(=C)NCC → C=C1[N-]CC/C1=[NH+]/CC: 22 ± 2, 38 ± 1
C/C=N/NC#CNC → CNC1=[C-][NH+]=NC1C: -1 ± 1, 28 ± 1
CC/C(C)=N/P/C=C\CCl → CC[C@]1(C)N=[PH]=C[C@@H]1CCl: 26 ± 1, 66 ± 2
C=C(C)C(=C=N)CF → CC1=C(CF)[C]NC1: 11 ± 1, 44 ± 1